[1,2] hydrogen shift: 6 computed examples (gas phase, no zero-point energy; closed-shell steps only; from a machine-learned potential)

(barrier, reaction energy; kJ/mol)
[O-]NCCO → OCC[N-]O: 186 ± 2, +62 ± 2
CC#CCN[O-] → CC#CC[N-]O: 143 ± 2, +50 ± 2
COCN[O-] → COC[N-]O: 130 ± 1, +10 ± 1
CN[C@H]1CC=N[C@H]1C → CN[C@H]1C[C]N[C@H]1C: 327 ± 2, +139 ± 2
O=C(O)CCN[O-] → O=C(O)CC[N-]O: 146 ± 2, +49 ± 2
[O-]NCCc1ccccc1 → O[N-]CCc1ccccc1: 158 ± 3, +58 ± 3